Loss of ammonia: 10 computed examples (gas phase, no zero-point energy; products apart; closed-shell steps only; ±0.6 kcal/mol)

(barrier, reaction energy; kcal/mol)
NCC1=CCSC1Br | C=C1C=CSC1Br.N | 73.2 | 13.2
CC[C@@H](N)[C@H](C)N | C=CC(N)CC.N | 73.9 | 16.6
C=C(C)C(N)N | C=C(C)C=N.N | 57.7 | 9.0
CNC(N)(CS)OC | C/N=C(/CS)OC.N | 58.8 | 10.4
NC1(N)C=CCC(CCl)C1 | N.NC1=CC=CC(CCl)C1 | 52.5 | 10.6
C=C1CCCOC1(C)N | C=C1CCCOC1=C.N | 74.3 | 20.0
NO[C@H]1[C@@H]2CSC[C@@H]21 | N.O=C1[C@H]2CSC[C@@H]12 | 78.0 | -20.6
N[C@@H]1CCN2CC[C@@H]1N2 | C1=CC2CCN(C1)N2.N | 79.4 | 17.7
CCC(C)(N)NPS | CC/C(C)=N/PS.N | 46.1 | 14.2
COC(N)C(=O)C#C/C=N/N | COC(N)C(=O)C#CC#N.N | 57.4 | -14.2